Loss of methane: 12 computed examples (gas phase, no zero-point energy; products apart; closed-shell steps only)

barrier, reaction energy in eV
CN/C(C)=C/C(C)C → C.C=C(/C=C\C)NC: 3.67 ± 0.02, 0.84 ± 0.02
CC(C)CC(=N)C(C)O → C.CC(C)CC(=N)C=O: 4.08 ± 0.03, 0.63 ± 0.03
C=C(C)OC1(C)C(C)=C1C → C.C=C(C)OC1=C(C)C1=C: 4.24 ± 0.02, 1.38 ± 0.02
CC1CCCCCN1 → C.C1=NCCCCC1: 3.54 ± 0.09, 0.57 ± 0.02
C=C=C(Br)C(C)(N)S → C.C=C=C(Br)C(N)=S: 3.43 ± 0.02, 0.13 ± 0.02
C=C(NCC)C(CC)OC → C.C=NC(=C)C(CC)OC: 3.92 ± 0.09, 0.99 ± 0.03
CN/C(C)=C/C(C)C → C.C=C(/C=C/C)NC: 3.32 ± 0.02, 0.72 ± 0.02
C[C@H]1NCCC(=O)[C@@H]1F → C.O=C1CCN=CC1F: 3.93 ± 0.09, 0.90 ± 0.03
CC/C(C)=C(\N)C(C)CC → C.C=C(C)C(=N)C(C)CC: 2.93 ± 0.03, 0.59 ± 0.03
CC(O)(Br)/C(CN)=N\O → C.NC/C(N=O)=C(\O)Br: 3.62 ± 0.03, 1.56 ± 0.03
C[C@H](/C=C\N)[C@@H](O)C=N → C.N=C/C=C\C(O)C=N: 3.24 ± 0.03, 0.82 ± 0.03
CCC(C)/C(O)=C(/C)S → C.CC/C=C(\O)C(C)=S: 2.80 ± 0.03, 0.33 ± 0.03